[3,3] sigmatropic shift, calculated barrier and reaction energy (electronic energies, gas phase; closed-shell steps only; from a machine-learned potential)

barrier, reaction energy in kJ/mol
CC1=CC1OC=N>>CC1=CC1NC=O  112 ± 2  -56 ± 2
C=C(S)OC/C=N/S>>C=CN(S)CC(=O)S  145 ± 2  -79 ± 2
CON1CC=CC2C=C21>>C=C[C@@H]1[C@@H]2/C(=N/OC)[C@H]12  146 ± 3  -24 ± 3
C=COC/C(F)=C/C>>C=C(F)C(C)CC=O  147 ± 2  -74 ± 2
C=C/C(=N\C)C(C)(C=C)CCl>>CN=C=CCC/C=C(\C)CCl  171 ± 3  18 ± 3
C=C(C)[C@H](C)[C@@H]1C=C(C)C1>>C/C=C(/C)CC1(C)C=CC1  180 ± 2  12 ± 2
C#CCCC(=O)CN>>C=C=COC(=C)CN  226 ± 2  101 ± 2
CC(=O)CCc1ccccc1>>C=C(C)OC1C=CC=CC1=C  288 ± 2  216 ± 2
C=C=C1CCC(=O)C1>>C=C1CC(=C)C(=C)O1  302 ± 8  5 ± 1
C#C[C@]12SC(=S)O[C@H]1[C@@H]2C>>C[C@@H]1C2=C=CSC(=S)O[C@H]21  307 ± 3  150 ± 3